Loss of ethylene: 12 computed examples (gas phase, no zero-point energy; products apart; closed-shell steps only; ±0.6 kcal/mol)

reaction energy in kcal/mol
CCOC1NNPO1 → C=C.OC1NNPO1: +18
CCOC#COCSC → C=C.CSCOC=C=O: -9
CCOC(=O)CCS → C=C.O=C(O)CCS: +18
C=C[SiH](S)C/C(O)=C\C → C/C=C(/O)C[SiH]=S.C=C: +26
CCO/C(N)=C(/C)C(C)C=O → C=C.C[C@@H](C=O)[C@@H](C)C(N)=O: -7
CCC1(O)C=CCC1=O → C=C.O=C1CCC=C1O: +17
C#CC(CCNCC)OC=C → C#CC(=O)CCNCC.C=C: +5
C=C(Cl)/C(=C\C)OCC → C=C.C=C(Cl)C(=O)CC: +6
CC#CC(=C=O)CC → C=C.CC#CC#CO: +54
CCC(C)(C=O)/C=C/N → C=C.CC(/C=C/N)=C\O: +30
CCS/C(C)=N/N(C)C → C=C.CC(=S)NN(C)C: +22
CCCC(C)(CC)/N=N/C → C=C.CCC(C)(C)/N=N/C: +24